Calculated reactions, lowest barriers found (electronic energies, gas phase; products apart; closed-shell steps only)

{"reactant": "C/C(C=O)=C/CC(C)Br", "reactions_kcal_mol": [{"product": "CC(=C/O)/C=C/C(C)Br", "barrier": 34.1, "reaction_energy": 5.8, "error": 0.6, "type": "[1,5] hydrogen shift"}, {"product": "Br.C/C=C/C=C(/C)C=O", "barrier": 55.7, "reaction_energy": 16.3, "error": 0.7, "type": "loss of hydrogen bromide"}, {"product": "C[C@H](Br)[C@H]1C[C@@]1(C)C=O", "barrier": 65.2, "reaction_energy": 5.7, "error": 0.7}, {"product": "CC1=CO[C@H]([C@H](C)Br)C1", "barrier": 65.5, "reaction_energy": -1.5, "error": 0.6}, {"product": "C=CBr.C=CC(C)C=O", "barrier": 66.0, "reaction_energy": 33.8, "error": 0.6}, {"product": "C=C1[C@H](O)[C@H]1C[C@@H](C)Br", "barrier": 68.3, "reaction_energy": 33.7, "error": 2.2}]}


{"reactant": "C=C(C)C(C#CC)CP", "reactions_kcal_mol": [{"product": "C=C=C1C(CP)C1(C)C", "barrier": 55.7, "reaction_energy": 15.1, "error": 0.6}, {"product": "CC1=CC(CP)=C(C)C1", "barrier": 69.1, "reaction_energy": -36.6, "error": 0.6}, {"product": "CC#CC1CPC1(C)C", "barrier": 75.5, "reaction_energy": -8.9, "error": 0.7}, {"product": "CC1=CC(CP)C(C)=C1", "barrier": 76.5, "reaction_energy": -34.0, "error": 0.7}]}


{"reactant": "C=C=C(N)/N=C(\\C)SC", "reactions_kcal_mol": [{"product": "C=C/C(N)=N\\C(=C)SC", "barrier": 23.1, "reaction_energy": -16.7, "error": 0.6, "type": "[1,5] hydrogen shift"}, {"product": "C#C/C(N)=N\\C(C)SC", "barrier": 33.9, "reaction_energy": -0.4, "error": 0.6, "type": "[1,5] hydrogen shift"}, {"product": "C=C=C([NH-])/[NH+]=C(\\C)SC", "barrier": 53.0, "reaction_energy": 39.1, "error": 0.6, "type": "[1,3] hydrogen shift"}, {"product": "C=C/C(N)=N\\C1(C)CS1", "barrier": 56.8, "reaction_energy": -20.0, "error": 0.6}]}